Computed reactions, easiest found (electronic energies, gas phase; products apart; closed-shell steps only; from a machine-learned potential, ±0.5 kcal/mol)

{
  "reactant": "C=CC(C=C)CC(C=C)C(C)C",
  "reactions_kcal_mol": [
    {
      "product": "C=CC.C=CC(C=C)C/C=C/C",
      "barrier": 59.6,
      "reaction_energy": 22.6,
      "type": "loss of propene"
    },
    {
      "product": "C=C[C@@H]1CCC(=C)[C@H](C(C)C)C1",
      "barrier": 106.5,
      "reaction_energy": -23.3
    }
  ]
}